Computed reactions, easiest found (gas phase, electronic energies; relative to the pair in contact; products in contact)

reactant: CC#N.C[O-]
product: CO.[CH2-]C#N
barrier: 0.4 ± 0.3 kcal/mol
reaction energy: -4.4 ± 0.3 kcal/mol

reactant: CC#N.C[O-]
product: COC.[C-]#N
barrier: 34.0 ± 0.4 kcal/mol
reaction energy: -0.5 ± 0.4 kcal/mol


reactant: CCCC#N.C[O-]
product: CC[CH-]C#N.CO
barrier: 2.2 ± 0.5 kcal/mol
reaction energy: -1.3 ± 0.5 kcal/mol

reactant: CCCC#N.C[O-]
product: CCCOC.[C-]#N
barrier: 34.9 ± 0.5 kcal/mol
reaction energy: -3.5 ± 0.5 kcal/mol


reactant: CC#[O+].N#CCCCl
product: CC(=[OH+])N=C=CCCl
barrier: 41.2 ± 0.6 kcal/mol
reaction energy: 14.8 ± 0.6 kcal/mol

reactant: CC#[O+].N#CCCCl
product: C=C=N/C(C)=[O+]\CCl
barrier: 70.6 ± 0.6 kcal/mol
reaction energy: 24.5 ± 0.6 kcal/mol


reactant: C[S-].N#CCC(F)(F)F
product: CS.N#C[CH-]C(F)(F)F
barrier: 6.8 ± 0.6 kcal/mol
reaction energy: 4.7 ± 0.6 kcal/mol

reactant: C[S-].N#CCC(F)(F)F
product: CSC#N.[CH2-]C(F)(F)F
barrier: 39.6 ± 0.6 kcal/mol
reaction energy: 35.1 ± 0.6 kcal/mol

reactant: C[S-].N#CCC(F)(F)F
product: CSCC(F)(F)F.[C-]#N
barrier: 43.2 ± 0.6 kcal/mol
reaction energy: 5.0 ± 0.7 kcal/mol

reactant: C[S-].N#CCC(F)(F)F
product: CSC(F)(F)CC#N.[F-]
barrier: 57.9 ± 0.7 kcal/mol
reaction energy: -3.6 ± 0.6 kcal/mol


reactant: CCCC#N.[OH-]
product: CC[CH-]C#N.O
barrier: 1.6 ± 0.4 kcal/mol
reaction energy: -4.2 ± 0.4 kcal/mol


reactant: N#CCC=O.O=[N+]=O
product: N#[O+].O=CCC#[N+][O-]
barrier: 43.5 ± 0.6 kcal/mol
reaction energy: 4.1 ± 0.6 kcal/mol

reactant: N#CCC=O.O=[N+]=O
product: O=CC=C=N[N+](=O)O
barrier: 58.3 ± 0.6 kcal/mol
reaction energy: 29.5 ± 0.6 kcal/mol

reactant: N#CCC=O.O=[N+]=O
product: N#C/C=C/O[N+](=O)O
barrier: 59.0 ± 0.6 kcal/mol
reaction energy: 30.8 ± 0.6 kcal/mol

reactant: N#CCC=O.O=[N+]=O
product: [NH+]#C/C=C/O[N+](=O)[O-]
barrier: 78.4 ± 0.7 kcal/mol
reaction energy: -0.3 ± 0.6 kcal/mol


reactant: COc1ccc(CC#N)cc1.[OH-]
product: COc1ccc([CH-]C#N)cc1.O
barrier: 0.6 ± 0.8 kcal/mol
reaction energy: -16.9 ± 0.8 kcal/mol

reactant: COc1ccc(CC#N)cc1.[OH-]
product: O.[CH2-]Oc1ccc(CC#N)cc1
barrier: 16.0 ± 0.9 kcal/mol
reaction energy: 15.2 ± 0.9 kcal/mol


reactant: C=CCC#N.[CH2-]C#N
product: C=C[CH-]C#N.CC#N
barrier: 5.0 ± 0.6 kcal/mol
reaction energy: -14.9 ± 0.6 kcal/mol

reactant: C=CCC#N.[CH2-]C#N
product: [CH2-]C(CC#N)CC#N
barrier: 15.7 ± 0.6 kcal/mol
reaction energy: 8.1 ± 0.6 kcal/mol

reactant: C=CCC#N.[CH2-]C#N
product: C=CC/[C-]=N\CC#N
barrier: 39.8 ± 0.6 kcal/mol
reaction energy: 25.1 ± 0.6 kcal/mol